Loss of formic acid, calculated (gas phase, electronic energies; products apart; closed-shell steps only; machine-learned potential)

reaction energy in kJ/mol
N/C=C/NC(O)O | N/C=C/N.O=CO | 8 ± 2
C/C(=C\CC(=O)O)c1ccc(Cl)cc1 | C=CC(=C)c1ccc(Cl)cc1.O=CO | 120 ± 4
C/C=C(/C(C)C)C(O)O | C/C=C/C(C)C.O=CO | -5 ± 2
O=C(O)C/C=C\C=C/Cl | C=CC=C=CCl.O=CO | 179 ± 3
O=COOCCCl | O=CCCl.O=CO | -225 ± 2
CC(C)(O)C#CC(O)O | C#CC(C)(C)O.O=CO | -3 ± 2